Computed barriers and reaction energies (electronic energies, gas phase; relative to separate molecules; ±4 kJ/mol)

Br[C:1]1=[N:2]CNC1.C=CC1C([CH3:4])=[CH:3]1 → C=C[C@@H]1C(=[CH2:4])[C@@H:3]1[C@@:1]1(Br)CNC[NH:2]1 (addition): broken C4–H5; formed C1–C3, N2–H5; ΔE -123 kJ/mol, barrier 149 kJ/mol

Br[C:1]1=N[CH2:2]NC1.CC1=CC1[CH:4]=[CH2:3] → CC1=C[C@H]1[CH2:4][CH2:3][C@@:1]1(Br)CN[CH:2]=N1 (addition): broken C2–H5; formed C1–C3, H5–C4; ΔE -138 kJ/mol, barrier 149 kJ/mol

BrC1=[N:1]CN[CH2:2]1.C=CC1[CH:3]=[C:4]1C → C=C[C@H]1[C@@H:3]([N:1]2CN[CH:2]=C2Br)[C@@H:4]1C (addition): broken C2–H5; formed N1–C3, H5–C4; ΔE -138 kJ/mol, barrier 170 kJ/mol

BrC1=[N:1]CN[CH2:2]1.CC1=CC1[CH:4]=[CH2:3] → CC1=CC1[CH2:4][CH2:3][N:1]1CN[CH:2]=C1Br (addition): broken C2–H5; formed N1–C3, H5–C4; ΔE -28 kJ/mol, barrier 188 kJ/mol

BrC1=NC[NH:1]C1.CC1=CC1[CH:3]=[CH2:2] → CC1=CC1[CH2:3][CH2:2][N:1]1CN=C(Br)C1 (addition): broken N1–H4; formed N1–C2, H4–C3; ΔE -72 kJ/mol, barrier 238 kJ/mol